Computed activation energies (gas phase, no zero-point energy; relative to separate molecules; closed-shell steps only; machine-learned potential, ±3 kJ/mol)

# CC(CN)SO.NCNS
→ CC(CN)SNCNS.O: Ea = 236 kJ/mol